Ring opening: 15 computed examples (electronic energies, gas phase; closed-shell steps only)

barrier, reaction energy in kJ/mol
CC1C2=C1N[SiH2]C2 → C/C=C1\[C]N[SiH2]C1: 38 ± 2, -80 ± 2
CC(=O)C12CC=C1ON2 → C=CC1=C(C(C)=O)NO1: 64 ± 3, -189 ± 3
C=CC1(CC)C(N)=C1O → C=C/C(CC)=C(/N)[C]O: 99 ± 3, 8 ± 3
O=NC1=CCC1=S → C=CC(=C=S)N=O: 107 ± 9, -52 ± 9
CC1=C(C)C(SS)N1 → CC(=N)/C(C)=C/SS: 111 ± 2, -66 ± 2
NC1=CSC1(F)Br → N/C(C=S)=C(\F)Br: 123 ± 9, -28 ± 2
C[C@@]12C[C@@H](N)[C@@H]1C=N2 → CC1=NC=CC(N)C1: 124 ± 2, -140 ± 2
BrC1=N[C@@H]2NO[C@H]12 → BrC1=CONC=N1: 124 ± 2, -113 ± 2
CCC(=O)SC(=N)P1CN1 → C=[NH+][P-]C(=N)SC(=O)CC: 129 ± 3, 46 ± 3
CC1=CC(C)SS1 → C/C=C\C(C)=S=S: 137 ± 2, 74 ± 2
CC1(F)CCNN(CF)S1 → CC(F)([S-])CC/[NH+]=N/CF: 174 ± 9, 91 ± 3
CCN1CC1(O)C#N → [CH2-]/[N+](CC)=C(\O)C#N: 188 ± 2, 60 ± 2
FC1=CC2=CN=CCC12 → C=C/N=C\C1=CC(F)=C1: 215 ± 3, 203 ± 3
CC1(S)NC(=O)C1=O → C/C(S)=[NH+]/C([O-])=C=O: 227 ± 9, 212 ± 9
O=C1NC=CCC1(Cl)Cl → C=C/C=[NH+]\C([O-])=C(Cl)Cl: 296 ± 3, 245 ± 3